Isomers, calculated energies in kJ/mol (electronic energies, gas phase; best shapes found; machine-learned potential)

isomer,energy
CC(=O)/C(Cl)=C(/N)C=O,0
CC1=C(Cl)C(=N)C(O)O1,25 ± 3
CC(=O)C(Cl)C(=N)C=O,37 ± 3
CC(OC=O)C(Cl)=C=N,90 ± 3

isomer,energy
C=C(C=C=O)C(C)=O,0
CC(=O)C(C)=C=C=O,72 ± 1
C=C(C#CO)C(C)=O,147 ± 1
C=C1C(=C=O)C1(C)O,180 ± 1
C=C(O)C(=C)C#CO,190 ± 1
C#CC(C)(O)C#CO,292 ± 1
CC1(O)C2=C1C(=O)C2,354 ± 1

isomer,energy
C/C=C1/C=NCCC1,0
CCC1=CN=CCC1,5 ± 2
C=CC1=CNCCC1,8 ± 2
C=CC(=C)/C=N\CC,103 ± 2

isomer,energy
N#CCSCOC1CS1,0
C=C(S)OCSCC#N,10 ± 3
N#CCSCO/C=C\S,12 ± 3
N#CCSCO/C=C/S,14 ± 3